Computed barriers for different R in [R]CS with 1,3-butadiene (addition) (electronic energies, gas phase; relative to separate molecules; lowest routes found; ±0.5 kcal/mol)

R = bromo: C=CC=C.SCBr → C/C=C\CSCBr

| R | barrier (kcal/mol) | reaction energy (kcal/mol) |
|---|---|---|
| trimethylsilyl | 35.6 | -22.4 |
| silyl | 30.4 | -22.0 |
| H | 32.0 | -20.3 |
| bromo | 30.7 | -24.4 |
| fluoro | 30.5 | -22.9 |
| hydroxy | 33.2 | -21.4 |